Calculated relative energies of isomers, eV (gas phase, electronic energies; best shapes found; from a machine-learned potential)

isomer,energy
C/C=N/C(C)(O)OO,0.00
CCN(OO)C(C)=O,0.82 ± 0.02
C=C(O)N(CC)OO,1.74 ± 0.02

---

isomer,energy
NC1C=CN=C(S)C1,0.00
NCC1C=NC(=S)C1,0.05 ± 0.02
C=C(S)/N=C\C=C/N,0.76 ± 0.02

---

isomer,energy
CC1CC([BH2-]Br)=[NH+]S1,0.00
Br[BH2-]C1=[NH+]SCCC1,0.07 ± 0.02
C=CCC(BBr)NS,0.99 ± 0.02
C=CC/C([BH2-]Br)=[NH+]\S,1.03 ± 0.02
BC(C=C)(CBr)NS,2.25 ± 0.02

---

isomer,energy
CC(C)C(C)(C)C(=O)S,0.00
COC(=S)C(C)C(C)C,0.52 ± 0.03
CO/C(S)=C(/C)C(C)C,1.26 ± 0.03

---

isomer,energy
CC1(S)SCCC1=O,0.00
O=C1CCSCC1S,0.09 ± 0.02
CC(=S)C(=O)CCS,0.73 ± 0.03
C=C(S)C(=O)CCS,0.75 ± 0.02
C=C1SC1(O)CCS,1.53 ± 0.02

---

isomer,energy
C#C/C(=C/F)N=C(C)C,0.00
C#CC1=NC(C)(C)C1F,0.15 ± 0.03
C#C/C(CF)=N/C(=C)C,0.25 ± 0.03

---

isomer,energy
CC(=O)N/C=C(/C)O,0.00
C/C(O)=C\N=C(/C)O,0.67 ± 0.02
C=C(O)C(N)C(C)=O,0.70 ± 0.02
C=C(O)C(N)C(=C)O,1.28 ± 0.02
C=C(O)[C@H]1N[C@@]1(C)O,1.54 ± 0.02
C=C(O)[CH-]/[NH+]=C(\C)O,2.60 ± 0.03

---

isomer,energy
C=C1C[C@H]2C[C@](F)(CN2)C1,0.00
C=C1C=CCC(F)(CN)C1,0.14 ± 0.03
C[C@]12C[C@H]3C[C@](F)(CN31)C2,0.36 ± 0.03
C=C(C)CC1(F)CC=NC1,0.46 ± 0.03
C=N[C@H]1CC(=C)C[C@H](F)C1,0.48 ± 0.03

---

isomer,energy
CB(C)N(C=N)CF,0.00
CBN(CF)C(C)=N,0.29 ± 0.02
C=[N+]([BH-](C)C)C(=N)F,1.77 ± 0.02
C[BH-](C)[NH+](C#N)CF,2.02 ± 0.02
C[BH-](C)/[N+](C=N)=C\F,2.06 ± 0.03
C[BH-](C)N(C#[NH+])CF,2.14 ± 0.02

---

isomer,energy
CNC1OSN=C(C)C=C1C,0.00
CN/C=C(C)/C=C(/C)N=S=O,0.01 ± 0.03
CNc1os[nH]c(C)cc1C,0.08 ± 0.03
CNC(=O)/C(C)=C\C(C)N=S,0.16 ± 0.09